Calculated reaction path (gas phase, no zero-point energy; machine-learned potential, ±0.6 kcal/mol)

CC/C(C#N)=C(\Cl)CO → CCC1=C(Cl)COC1=N

17
reactant, positions in Å
C 1.063 -1.798 1.347
C 1.365 -0.360 0.934
C 0.364 0.148 -0.071
C 0.557 -0.325 -1.411
N 0.730 -0.794 -2.457
C -0.713 0.897 0.206
Cl -1.062 1.315 1.847
C -1.765 1.425 -0.743
O -1.350 1.582 -2.071
H 0.087 -1.862 1.825
H 1.813 -2.158 2.049
H 1.064 -2.459 0.481
H 1.356 0.294 1.802
H 2.357 -0.303 0.486
H -2.046 2.417 -0.392
H -2.653 0.789 -0.654
H -1.219 0.725 -2.485

17
transition state, 60.6 kcal/mol above the reactant
C 1.053 -1.753 1.234
C 1.375 -0.296 0.902
C 0.321 0.318 0.035
C 0.280 0.027 -1.385
N 0.344 -0.651 -2.376
C -0.789 0.971 0.406
Cl -1.206 1.287 2.034
C -1.745 1.380 -0.693
O -1.011 1.227 -1.874
H 0.116 -1.818 1.786
H 1.841 -2.187 1.846
H 0.958 -2.346 0.326
H 1.450 0.291 1.816
H 2.336 -0.233 0.391
H -2.055 2.418 -0.554
H -2.637 0.746 -0.652
H -0.684 0.151 -2.553

17
product, -10.9 kcal/mol relative to the reactant
C 0.951 -1.877 1.021
C 1.250 -0.387 0.849
C 0.137 0.313 0.154
C -0.066 0.245 -1.300
N 0.672 -0.374 -2.118
C -0.859 1.059 0.634
Cl -1.160 1.488 2.258
C -1.762 1.527 -0.462
O -1.185 0.962 -1.639
H 0.075 -2.024 1.650
H 1.795 -2.382 1.487
H 0.766 -2.339 0.053
H 1.416 0.080 1.819
H 2.152 -0.265 0.251
H -1.777 2.614 -0.550
H -2.782 1.161 -0.345
H 0.323 -0.270 -3.068

Changing bonds at start, saddle and product (Å; atoms numbered as listed): O9–H17 0.96, 1.31, 2.41; C4–O9 2.78, 1.83, 1.37; N5–H17 2.47, 1.32, 1.02


CC(/C=C/CN)CF → C=C(C)/C=C/CN.F (loss of hydrogen fluoride)

20
reactant, positions in Å
C -0.753 2.241 0.669
C 0.482 1.345 0.566
C 0.097 -0.096 0.728
C 0.270 -1.077 -0.159
C -0.164 -2.489 0.075
N -1.075 -2.908 -0.992
C 1.227 1.600 -0.724
F 1.632 2.929 -0.770
H -1.271 2.074 1.613
H -0.474 3.291 0.608
H -1.447 2.017 -0.142
H 1.160 1.608 1.384
H -0.387 -0.336 1.671
H 0.726 -0.888 -1.124
H 0.705 -3.147 0.033
H -0.587 -2.572 1.082
H -1.312 -3.885 -0.892
H -1.939 -2.385 -0.931
H 0.591 1.423 -1.593
H 2.122 0.985 -0.800

20
transition state, 62.0 kcal/mol above the reactant
C -1.070 2.258 0.418
C 0.112 1.346 0.159
C -0.061 -0.078 0.536
C 0.198 -1.130 -0.243
C 0.029 -2.548 0.195
N -0.861 -3.248 -0.730
C 1.070 1.715 -0.796
F 2.316 2.413 0.483
H -1.407 2.163 1.449
H -0.806 3.300 0.246
H -1.909 1.999 -0.229
H 1.136 1.837 0.780
H -0.446 -0.253 1.536
H 0.534 -0.990 -1.266
H 0.995 -3.054 0.159
H -0.306 -2.563 1.239
H -0.919 -4.230 -0.495
H -1.797 -2.871 -0.659
H 1.013 2.663 -1.307
H 1.783 1.000 -1.174

20
product, 3.7 kcal/mol relative to the reactant
C -1.028 2.282 0.377
C -0.003 1.311 -0.136
C -0.144 -0.079 0.331
C 0.127 -1.161 -0.405
C -0.006 -2.561 0.095
N -0.875 -3.327 -0.797
C 0.992 1.692 -0.951
F 2.066 2.342 1.899
H -1.013 2.305 1.467
H -0.843 3.287 0.008
H -2.029 1.973 0.073
H 1.731 2.079 1.075
H -0.521 -0.210 1.342
H 0.440 -1.050 -1.438
H 0.976 -3.039 0.080
H -0.339 -2.542 1.139
H -0.904 -4.297 -0.518
H -1.822 -2.974 -0.743
H 1.056 2.708 -1.314
H 1.744 0.988 -1.283

Bond lengths, start to saddle to product (Å; atoms in order): C2–H12 1.09, 1.29, 2.25; C7–F8 1.39, 1.92, 3.11; F8–H12 2.57, 1.35, 0.93